Calculated reactions, lowest barriers found (gas phase, no zero-point energy)

Start: C[SiH2]/N=C(/C)C(C)=S
→ CC1=N[SiH](C)[SH+][C-]1C: ΔE 27 ± 2 kJ/mol; activation energy 112 ± 2 kJ/mol
→ CC1=C(C)S[SiH](C)N1: ΔE -184 ± 2 kJ/mol; activation energy 157 ± 2 kJ/mol
→ C[SiH2]N1SC(C)=C1C: ΔE 40 ± 2 kJ/mol; activation energy 174 ± 9 kJ/mol  (ring closure (ring of 4))
→ C[SiH2]/N=C1/CC1(C)S: ΔE 93 ± 2 kJ/mol; activation energy 241 ± 9 kJ/mol
→ C=C1N([SiH2]C)C1(C)S: ΔE 98 ± 2 kJ/mol; activation energy 243 ± 9 kJ/mol
→ C=C(N[SiH2]C)C(C)=S: ΔE -30 ± 2 kJ/mol; activation energy 262 ± 2 kJ/mol  ([1,3] hydrogen shift)